Loss of carbon dioxide, calculated reaction energy (gas phase, no zero-point energy; products apart; closed-shell steps only)

(reaction energy; eV)
C#C/C=C/OC(C=C)CC(=O)O | C#C/C=C/OC(C)C=C.O=C=O | -0.24 ± 0.02
C=CC(O/C=C/CC#N)C(=O)O | C=CCO/C=C/CC#N.O=C=O | -0.33 ± 0.04
C=CC(CF)O/C=C/CC(=O)O | C=CC(CF)O/C=C/C.O=C=O | -0.21 ± 0.04
C=CC(O/C=C\C(=O)O)S(C)=O | C=COC(C=C)S(C)=O.O=C=O | -0.15 ± 0.04
CC(O)(CF)C(=O)O | CC(O)CF.O=C=O | -0.21 ± 0.02
CC(F)(ON)C(=O)O | CC(F)ON.O=C=O | -0.40 ± 0.02
C=CC(CF)O/C=C/CC(=O)O | C=CCOC(C=C)CF.O=C=O | -0.07 ± 0.04
O=C1OCC[SiH](S)O1 | O=C=O.OCC[SiH]=S | 1.49 ± 0.02
C=CCO/C=C/CC(=O)O | C=CCO/C=C/C.O=C=O | -0.23 ± 0.02